Calculated reactions (gas phase, electronic energies; relative to separate molecules; closed-shell steps only; from a machine-learned potential)

C[C@@H]1C[C@H]1ON=C=S
→ C[C@@H]1C[C@H]1OSC#N: barrier 19.3 ± 2.1 kcal/mol

C/C(CC(Cl)CN)=N\N
→ CC(/C=C/CN)=N\N.Cl: barrier 52.7 ± 0.6 kcal/mol
→ C=C(C)NN.N/C=C/Cl: barrier 65.6 ± 0.6 kcal/mol
→ C/C(=C\C(Cl)CN)NN: barrier 65.9 ± 0.6 kcal/mol
→ C/C(C[C-](Cl)C[NH3+])=N\N: barrier 68.3 ± 0.6 kcal/mol
→ C/C(=C/C(Cl)CN)NN: barrier 70.8 ± 0.6 kcal/mol
→ C.[NH-][N+]#CCC(Cl)CN: barrier 82.4 ± 0.6 kcal/mol
→ CN.N#CCC(Cl)CN: barrier 99.0 ± 0.7 kcal/mol

CC1OC=NO1.CCSPC
→ CCSP(C)[C@@H]1NO[C@@H](C)O1: barrier 41.4 ± 0.8 kcal/mol
→ CCSP(C)/C=N\OC(C)O: barrier 73.7 ± 0.8 kcal/mol

CC(C)=C(C)C1(Cl)OCCO1
→ C=C(C)C(C)=C1OCCO1.Cl: barrier 24.5 ± 0.8 kcal/mol

C#C[C@@](N)(NC)[C@](C)(N)[SiH3]
→ C=C1[SiH2][C@@](C)(N)[C@]1(N)NC: barrier 47.9 ± 0.7 kcal/mol
→ C#CC(=N)C(C)(N)[SiH3].CN: barrier 51.4 ± 0.7 kcal/mol
→ C#C/C(=N\C)C(C)(N)[SiH3].N: barrier 54.9 ± 0.7 kcal/mol
→ C#C/C(=N/C)C(C)(N)[SiH3].N: barrier 64.4 ± 0.7 kcal/mol
→ C[NH+]1[C-]2CNC(C)([SiH3])C21N: barrier 69.6 ± 0.7 kcal/mol
→ CN[C@]12[NH2+][C-]1CN[C@]2(C)[SiH3]: barrier 78.6 ± 2.1 kcal/mol

C[S+]([C-]1C23NC12O3)C1CC1N
→ C[S+](C1=[C-]NC1=O)C1CC1N: barrier 4.0 ± 0.8 kcal/mol
→ C[S+](C1=[C-]OC1=N)C1CC1N: barrier 12.4 ± 0.8 kcal/mol

C=CC(N)C(C)(C)Cl
→ C=CC(N)C(=C)C.Cl: barrier 47.4 ± 0.6 kcal/mol
→ C=CC(N)=C(C)C.Cl: barrier 51.7 ± 0.6 kcal/mol
→ C/C=C/N.C=C(C)Cl: barrier 61.3 ± 0.6 kcal/mol
→ C/C=C\N.C=C(C)Cl: barrier 61.7 ± 0.6 kcal/mol
→ C=[C-]C([NH3+])C(C)(C)Cl: barrier 69.5 ± 0.6 kcal/mol
→ C[C@@H]1N[C@H]1C(C)(C)Cl: barrier 78.7 ± 0.6 kcal/mol
→ C=CC=N.CC(C)Cl: barrier 103.2 ± 0.6 kcal/mol
→ C=C.CC(C)(Cl)C=N: barrier 106.3 ± 0.6 kcal/mol

C#CC/C(C)=C(/F)OC
→ C#CCC(C)(C)C(=O)F: barrier 51.4 ± 2.1 kcal/mol
→ CO/C(F)=C(/C)C1C=C1: barrier 71.0 ± 0.6 kcal/mol